Isomers, calculated energies in kJ/mol (electronic energies, gas phase; best shapes found; ±2 kJ/mol)

| isomer | energy |
|---|---|
| C=C(Cl)/C(=C/C)NP | 0 |
| CC/C(N=P)=C(\C)Cl | 6 |
| C[C@H]1/C(=N\P)[C@]1(C)Cl | 80 |

| isomer | energy |
|---|---|
| CC/C(C)=C(/Cl)B(O)O | 0 |
| COB(O)C(Cl)=C(C)C | 53 |
| COB1OC1(Cl)C(C)C | 199 |